Computed reactions and their energies (electronic energies, gas phase; reactants and products apart; closed-shell steps only; from a machine-learned potential, ±0.5 kcal/mol)

{
  "reactant": "ClC12CN1C2.SB1CC1",
  "reactions_kcal_mol": [
    {
      "product": "C=NCC1(Cl)CCB1S",
      "reaction_energy": -66
    }
  ]
}

---

{
  "reactant": "COC(=O)CON",
  "reactions_kcal_mol": [
    {
      "product": "COC(=O)C=O.N",
      "reaction_energy": -27,
      "type": "loss of ammonia"
    },
    {
      "product": "COC1(O)CON1",
      "reaction_energy": 26
    },
    {
      "product": "CO/C(O)=C\\ON",
      "reaction_energy": 32,
      "type": "[1,3] hydrogen shift"
    },
    {
      "product": "CO.NOC=C=O",
      "reaction_energy": 51,
      "type": "loss of methanol"
    }
  ]
}

---

{
  "reactant": "CCOC1(C)CC=N1",
  "reactions_kcal_mol": [
    {
      "product": "CC1=NCC1.CC=O",
      "reaction_energy": 7,
      "type": "loss of acetaldehyde"
    },
    {
      "product": "C=C.CC1(O)CC=N1",
      "reaction_energy": 17,
      "type": "loss of ethylene"
    },
    {
      "product": "C=C1CC=N1.CCO",
      "reaction_energy": 24,
      "type": "loss of ethanol"
    },
    {
      "product": "[C-]#[N+]C(C)(C)OCC",
      "reaction_energy": -7
    },
    {
      "product": "CCO[C@@]1(C)[C@@H]2CN21",
      "reaction_energy": 24
    }
  ]
}

---

{
  "reactant": "C/C(=N\\P)N(N)CS",
  "reactions_kcal_mol": [
    {
      "product": "C/C(NP)=[N+](/N)C[S-]",
      "reaction_energy": 15,
      "type": "[1,5] hydrogen shift"
    }
  ]
}

---

{
  "reactant": "CN/C=C(/P)C(=O)F",
  "reactions_kcal_mol": [
    {
      "product": "CNCC(=P)C(=O)F",
      "reaction_energy": 18,
      "type": "[1,3] hydrogen shift"
    },
    {
      "product": "O/C(F)=C(/P)C1CN1",
      "reaction_energy": 44
    },
    {
      "product": "CO/C(F)=C(/P)C=N",
      "reaction_energy": 36,
      "type": "[1,5] shift of a group"
    }
  ]
}

---

{
  "reactant": "Br/C=C1/OCS1.CC1CNN1",
  "reactions_kcal_mol": [
    {
      "product": "CC1CNN1/C(=C\\Br)OCS",
      "reaction_energy": -20
    },
    {
      "product": "CC1C[NH+](CO/C([S-])=C/Br)N1",
      "reaction_energy": -15
    },
    {
      "product": "CC1CN[NH+]1CS/C([O-])=C\\Br",
      "reaction_energy": -16
    }
  ]
}

---

{
  "reactant": "C[C@@H]1C[C@](O)(S)O1",
  "reactions_kcal_mol": [
    {
      "product": "CC(O)CC(O)=S",
      "reaction_energy": -17
    },
    {
      "product": "CC1CC(=O)O1.S",
      "reaction_energy": -5,
      "type": "loss of hydrogen sulfide"
    },
    {
      "product": "CC(O)CC(=O)S",
      "reaction_energy": -21
    },
    {
      "product": "CC1CC(=S)O1.O",
      "reaction_energy": 4,
      "type": "loss of water"
    },
    {
      "product": "CC1C[C-](O)[SH+]O1",
      "reaction_energy": 42,
      "type": "[1,2] shift of a group"
    },
    {
      "product": "CC(C)OC(O)=S",
      "reaction_energy": -22
    }
  ]
}

---

{
  "reactant": "NC1ON=C1C[SiH3]",
  "reactions_kcal_mol": [
    {
      "product": "N/C=C(\\C[SiH3])N=O",
      "reaction_energy": -3,
      "type": "ring opening"
    },
    {
      "product": "[NH2+]=C1O[N-]C1C[SiH3]",
      "reaction_energy": 39,
      "type": "[1,2] hydrogen shift"
    },
    {
      "product": "N=C/C(C[SiH3])=N\\O",
      "reaction_energy": -9
    },
    {
      "product": "N=C=C[SiH3].NC=O",
      "reaction_energy": -31
    }
  ]
}